Isomers, calculated energies in kcal/mol (gas phase, no zero-point energy; best shapes found; from a machine-learned potential, ±0.6 kcal/mol)

isomer,energy
C/C=C/C(C)(C)O[SiH2]O,0.0
CC(=O)CC(C)(C)O[SiH3],29.9
C/C(O)=C/C(C)(C)O[SiH3],36.9

isomer,energy
C=C1CN=C(Br)/C1=N/C,0.0
C/N=C1/CC=CN=C1Br,0.8
C=NC1=C(Br)N=CC1C,1.7
C=NC1=C(Br)N=CCC1,2.1
C=N[C@]12C[C@H]1CN=C2Br,10.5
CN1[C@@]2(Br)N=C[C@@H]3C[C@]312,54.5

isomer,energy
C[C@H]1[C@@H](O)C[SiH2]N1C,0.0
C/N=C(\C)C(O)C[SiH3],24.7
CN/C(C)=C(/O)C[SiH3],32.3
CN[C@]1(C)O[C@@H]1C[SiH3],40.5

isomer,energy
CC(C)(C)C1CCC1=O,0.0
CC(C)(C)C1(C=O)CC1,7.8
CC(C)(C)C1=C(O)CC1,13.2
CC(C)(C)C1CC=C1O,14.8
CC(C)(C)C1CC[C]O1,39.1